Calculated reactions, lowest barriers found (gas phase, electronic energies; reactants and products apart; closed-shell steps only; from a machine-learned potential)

**C=C(C)CC#CCC(C)C**
* C=C=C.C=C=CCC(C)C, activation energy 3.23 ± 0.02 eV   reaction energy 1.76 ± 0.02 eV


**C/N=C(/C)C(O)C(C)=N**
* C=N[C@@]1(C)N[C@H](C)[C@@H]1O, activation energy 3.04 ± 0.09 eV   reaction energy 0.50 ± 0.03 eV
* C/C(N)=C\O.C=C=NC, activation energy 3.14 ± 0.09 eV   reaction energy 1.61 ± 0.03 eV
* C/N=C(/C)CO.CC#N, activation energy 4.20 ± 0.03 eV   reaction energy 0.38 ± 0.03 eV


**[BH3-]OC(/C=C/C(F)(F)F)=[O+]\C**
* BOC(/C=C/C(F)(F)F)OC, activation energy 0.63 ± 0.03 eV   reaction energy -0.97 ± 0.03 eV  ([1,3] hydrogen shift)
* BO/C(=C\CC(F)(F)F)OC, activation energy 0.85 ± 0.03 eV   reaction energy -1.23 ± 0.03 eV  ([1,5] hydrogen shift)


**C/C=C(\C#CN)CN**
* C=N.CC=C=C=CN, activation energy 2.42 ± 0.02 eV   reaction energy 1.29 ± 0.03 eV
* CCC1=C=C(N)NC1, activation energy 3.54 ± 0.03 eV   reaction energy -0.04 ± 0.02 eV


**C/C=N\NC=N.S=NC1COC1**
* C/C=N\NC(N)SN=C1COC1, activation energy 0.40 ± 0.09 eV   reaction energy -1.46 ± 0.09 eV  (addition)
* C=CN(NC=N)SNC1COC1, activation energy 1.02 ± 0.09 eV   reaction energy -1.08 ± 0.09 eV  (addition)
* C/C=N\N(C=N)SNC1COC1, activation energy 1.35 ± 0.09 eV   reaction energy -1.28 ± 0.09 eV  (addition)


**C=NCC(=S)Cl.CC(O)C=C=S**
* CC(O)C#CSCNCC(=S)Cl, activation energy 0.83 ± 0.04 eV   reaction energy -0.41 ± 0.04 eV  (addition)
* C=NC[C@@](S)(Cl)O[C@H](C)C=C=S, activation energy 1.42 ± 0.04 eV   reaction energy -0.64 ± 0.04 eV  (addition)


**OC1=[NH+]CC[SiH2][BH2-]1**
* NCC[SiH2][BH2-]C#[O+], activation energy 1.61 ± 0.02 eV   reaction energy -0.19 ± 0.02 eV
* O.[BH2-]1C#[N+]CC[SiH2]1, activation energy 2.25 ± 0.02 eV   reaction energy 0.74 ± 0.02 eV  (loss of water)
* BC1=[SiH]CCN1.O, activation energy 3.02 ± 0.02 eV   reaction energy 1.85 ± 0.02 eV  (loss of water)
* B/C(O)=N/CC[SiH3], activation energy 3.10 ± 0.02 eV   reaction energy 1.05 ± 0.02 eV


**C[C@@]12CO[C@@]13B(P)[C@@H]23**
* C=C(C)/C=[B-](/P)C#[O+], activation energy 1.49 ± 0.02 eV   reaction energy -2.18 ± 0.02 eV
* C[C@]12C=BP[C@H]1OC2, activation energy 2.24 ± 0.02 eV   reaction energy -0.11 ± 0.02 eV
* C[C@@]12CO[C@@H]1[C@H]2B=P, activation energy 2.46 ± 0.03 eV   reaction energy -0.17 ± 0.02 eV
* CC1(CO)C2=C1B2P, activation energy 2.63 ± 0.03 eV   reaction energy 0.03 ± 0.02 eV
* CC12C=C1B(P)OC2, activation energy 2.69 ± 0.02 eV   reaction energy -1.70 ± 0.02 eV